Calculated reactions (gas phase, no zero-point energy; relative to separate molecules; closed-shell steps only; machine-learned potential)

reactant: CSC(C)SC=O
product: CC=S.CSC=O
barrier: 42.6 ± 0.5 kcal/mol

reactant: CSC(C)SC=O
product: CSC(C)OC=S
barrier: 45.0 ± 0.5 kcal/mol

reactant: CSC(C)SC=O
product: C=CSC.OC=S
barrier: 47.4 ± 0.5 kcal/mol

reactant: CSC(C)SC=O
product: CSC(C)S.[C-]#[O+]
barrier: 58.8 ± 0.5 kcal/mol

reactant: CSC(C)SC=O
product: C[C@H]1SC[C@@H](O)S1
barrier: 84.5 ± 0.5 kcal/mol


reactant: NSC1OC1(Br)Br
product: NSC(Br)C(=O)Br
barrier: 14.3 ± 0.5 kcal/mol


reactant: CC1(PN)CC1.NSN=S
product: CC1([P-]N)CC1.N/[S+]=N\S
barrier: 24.8 ± 2.1 kcal/mol

reactant: CC1(PN)CC1.NSN=S
product: CC1(PN)CCSN1SN
barrier: 63.2 ± 2.1 kcal/mol


reactant: C=CCOCC(CC)NN
product: C=CC[OH+][CH2-].CC/C=N/N
barrier: 84.1 ± 0.7 kcal/mol